Isomers by computed energy, kcal/mol (electronic energies, gas phase; best shapes found; from a machine-learned potential)

isomer,energy
CCC1NCC(N)=C1Cl,0.0
C/C=C/C(Cl)=C(/N)CN,6.2 ± 0.6
CC/C=N\C/C(N)=C/Cl,12.7 ± 0.6
CC[C@@H]1[C@H](Cl)[C@]2(N)CN12,29.6 ± 0.6

---

isomer,energy
CN(C)C(=O)C(=S)Cl,0.0
C=NC(C)(O)C(=S)Cl,11.5 ± 0.6
C/C(=C(/[S-])Cl)[N+](C)=O,43.4 ± 0.6
CN(Cl)C1(C)OC1=S,48.9 ± 0.6
C=NO/C(C)=C(\S)Cl,48.9 ± 0.6
CN1OC1(C)C(=S)Cl,54.7 ± 0.6

---

isomer,energy
CC1(Br)C=[NH+]C=C1[S-],0.0
C/C(Br)=C/NC=C=S,13.4 ± 0.7
C[C@@]1(Br)C(=S)[C@@H]2N[C@@H]21,17.6 ± 0.7
C/C(Br)=C(/S)C1C=N1,26.4 ± 0.7

---

isomer,energy
C[C@@H]1C[C@@H](O)O[C@@H](Cl)[C@H]1N,0.0
C[C@@H](N)[C@H]1C[C@@H](O)O[C@H]1Cl,0.3 ± 0.7
C[C@@H](N)[C@@H](CC=O)[C@@H](O)Cl,7.7 ± 0.7

---

isomer,energy
CC1=CCC(C=O)=CO1,0.0
CC1=CCC=C(C=O)O1,4.2 ± 0.4
CC(=O)[C@@H]1C[C@@H]1C=C=O,16.5 ± 0.4
CC1=CC[C@@H]2C(=O)[C@@H]2O1,35.2 ± 0.4
C=C1O[C@@H]2[C@@H]3C[C@H]1[C@]23O,41.5 ± 0.4

---

isomer,energy
CC1=C(O)C=CC#CC1,0.0
CC12CC1=C=CCC2=O,13.4 ± 0.4
CC12CC1=C=CC=C2O,15.5 ± 0.4

---

isomer,energy
CC1=C(C#N)OCO1,0.0
C=C=C(C#N)OCO,27.4 ± 0.6
C#CC(=C=N)OCO,57.9 ± 0.6

---

isomer,energy
C/N=C/OC(C)=C=N,0.0
C=NC(O)NC#CC,7.7 ± 0.6
CC#CN/C=[N+](/C)[O-],35.4 ± 0.6
CC#CNC1ON1C,47.1 ± 0.6

---

isomer,energy
CCCOC(O)=C=NC(C)C,0.0
CC(C)N(O)[C]C1CCCO1,26.2 ± 0.8
CCCOC=C=[N+]([O-])C(C)C,41.1 ± 0.8
CCCOC#CN(O)C(C)C,50.5 ± 0.8

---

isomer,energy
CC#CC/C(Br)=C/N,0.0
CC#CCC(Br)C=N,1.1 ± 0.6
C/C=C1\CC1(Br)C=N,7.2 ± 0.6
CC1=CC1/C(Br)=C/N,18.1 ± 0.6
C=C=C1CC1(Br)CN,24.4 ± 0.6